Computed reactions, easiest found (gas phase, no zero-point energy; products apart; closed-shell steps only; from a machine-learned potential)

From CC1=NCPNC1

| product | barrier (kcal/mol) | reaction energy (kcal/mol) | kind |
|---|---|---|---|
| C=NC(=C)C.N=P | 52.3 ± 0.5 | 46.9 ± 0.5 | retro-[4+2] cycloaddition |
| C=C(C)NCP=N | 59.2 ± 0.5 | 17.3 ± 0.5 |  |
| C=C1CNPCN1 | 65.4 ± 0.5 | 6.4 ± 0.5 | [1,3] hydrogen shift |
| CC(C)=NCP=N | 73.2 ± 2.1 | 12.2 ± 0.5 |  |
| C=NC(C)CN=P | 75.8 ± 0.6 | 27.4 ± 0.5 |  |
| CC12CN1PCN2 | 87.9 ± 0.5 | 15.5 ± 0.5 |  |
| C=NPC/N=C/C | 110.6 ± 0.5 | 20.1 ± 0.5 |  |


From C=C1[C@H](OC)[C@]1(C)PS

| product | barrier (kcal/mol) | reaction energy (kcal/mol) | kind |
|---|---|---|---|
| C=O.CC1=CC1(C)PS | 60.6 ± 0.7 | 20.5 ± 0.6 | loss of formaldehyde |
| C=CC(OC)C(=C)PS | 63.9 ± 0.7 | -14.9 ± 0.6 |  |


From CN[C@](C#N)(C(C)=S)[C@H]1OP1

| product | barrier (kcal/mol) | reaction energy (kcal/mol) | kind |
|---|---|---|---|
| CNC(C#N)(/C=[PH+]/[O-])C(C)=S | 43.0 ± 2.1 | -6.3 ± 0.8 | ring opening |
| C/C(S)=C(/C#N)C1OP1.C=N | 48.7 ± 0.8 | 13.0 ± 0.8 |  |
| C=N.CC(=S)C(=C=N)C1OP1 | 62.9 ± 0.8 | 32.0 ± 0.8 |  |
| C=C(S)[C@@](C#N)(NC)[C@H]1OP1 | 65.9 ± 0.8 | 3.9 ± 0.8 | [1,3] hydrogen shift |
| CNC(C#N)(C(=O)P)C(C)=S | 66.3 ± 2.2 | -5.3 ± 0.8 |  |
| C1=PO1.CNC(=C=N)C(C)=S | 69.9 ± 0.8 | 61.4 ± 0.8 |  |


From C=N[C@]1(C)C[C@@H](C)SC1=O

| product | barrier (kcal/mol) | reaction energy (kcal/mol) | kind |
|---|---|---|---|
| C=CCC(C)(N=C)C(O)=S | 73.1 ± 0.7 | 26.6 ± 0.7 |  |
| C=NC(C)(C=O)CC(C)=S | 75.6 ± 0.7 | 30.9 ± 0.7 |  |


From C=NC1=NNCC1

| product | barrier (kcal/mol) | reaction energy (kcal/mol) | kind |
|---|---|---|---|
| C=NC1=CC[NH2+][N-]1 | 60.8 ± 0.5 | 38.7 ± 0.5 | hydrogen shift |
| C=NC(=C)[N-][NH+]=C | 63.5 ± 0.5 | 34.7 ± 0.5 | ring opening |
| C=N[C-]1CCN=[NH+]1 | 67.1 ± 0.5 | 17.9 ± 0.5 | [1,2] hydrogen shift |
| C/N=C1/CCN=N1 | 93.2 ± 0.6 | -0.5 ± 0.5 | [1,5] hydrogen shift |
| C=NC1CCN=N1 | 109.7 ± 2.1 | 5.6 ± 0.5 | [1,3] hydrogen shift |


From [O+]#CN(CC1CO1)[B-](F)(F)F

| product | barrier (kcal/mol) | reaction energy (kcal/mol) | kind |
|---|---|---|---|
| C=COC(=O)[N+](=C)[B-](F)(F)F | 49.0 ± 0.8 | -11.4 ± 0.8 |  |
| F[B-](F)(F)[N+]1=C2OCC(C1)O2 | 68.4 ± 0.8 | 49.8 ± 0.8 |  |
| OC1=[N+]([B-](F)(F)F)[C@H]1[C@@H]1CO1 | 102.6 ± 0.8 | 35.8 ± 0.8 |  |